Ring closure (ring of 4): 6 computed examples (gas phase, electronic energies)

(reaction energy, barrier; kJ/mol)
- C=C/C(=C\Cl)C(=C)/C=C/N → C=CC1=C(/C=C/N)CC1Cl: -15 ± 3, 137 ± 3
- C=C(O)C(Br)=C=COC=O → O=CO/C=C1/CC(O)=C1Br: -46 ± 3, 141 ± 3
- C=C(C)/N=C(/CC)C(=C)C → C=C(C)C1(CC)CC(C)=N1: -1 ± 3, 155 ± 3
- C/C(=C\[SiH3])N=O → CC1=NOC1[SiH3]: -2 ± 9, 156 ± 9
- C=N/C=N/CC(O)CS → OC(CS)CN1C=NC1: 56 ± 3, 167 ± 3
- C=CC1=CN(C)SC1 → CN1SCC2=CCC21: 90 ± 2, 196 ± 2